Computed reactions, easiest found (gas phase, no zero-point energy; relative to separate molecules; products apart, ions in contact; closed-shell steps only; machine-learned potential)

CP1OC2=C(ONCS2)C1Br

| product | barrier (kJ/mol) | reaction energy (kJ/mol) |
|---|---|---|
| C=N.CP1OC(=S)C(=O)C1Br | 63 ± 3 | -65 ± 3 |
| CP1O[C@@H](SC=N)C(=O)[C@@H]1Br | 124 ± 3 | -148 ± 3 |
| CP1=CC(ONCBr)=C([S-])[O+]=1 | 142 ± 3 | -8 ± 3 |
| C=NO[C@@H]1C(=S)OP(C)[C@@H]1Br | 206 ± 3 | 3 ± 3 |

---

NC(=O)C(O)CC(=O)C[N+](=O)[O-]

| product | barrier (kJ/mol) | reaction energy (kJ/mol) |
|---|---|---|
| C=[N+]([O-])OC(=O)CC(O)C(N)=O | 200 ± 4 | 35 ± 4 |
| N[C@@]12OC[C@@]([N+](=O)[O-])(C[C@@H]1O)O2 | 242 ± 4 | 83 ± 4 |
| [NH2+]=C1OC[C@@]([O-])([N+](=O)[O-])C[C@H]1O | 245 ± 4 | 202 ± 4 |
| C=[N+]([O-])O.NC(=O)C(O)C=C=O | 271 ± 4 | 177 ± 4 |
| NC(=O)C(O)CC(=O)CON=O | 282 ± 4 | 2 ± 4 |
| N/C([O-])=C/O.O=C1CO[N+](=O)C1 | 365 ± 9 | 256 ± 9 |
| CC(=O)C[N+](=O)[O-].NC(=O)C=O | 389 ± 4 | 80 ± 4 |

---

CCCC/C=C(\C)CC

| product | barrier (kJ/mol) | reaction energy (kJ/mol) |
|---|---|---|
| C=CC.C=CC(C)CC | 259 ± 2 | 106 ± 2 |
| CCC(C)C1CCCC1 | 415 ± 2 | -53 ± 2 |
| C.CC=C=CCCCC | 458 ± 8 | 133 ± 2 |

---

C=C/C(F)=N/[SiH3]

| product | barrier (kJ/mol) | reaction energy (kJ/mol) |
|---|---|---|
| C=CC#N.F[SiH3] | 124 ± 2 | -62 ± 2 |
| C=C=C(F)N[SiH3] | 312 ± 2 | 115 ± 2 |

---

CC#CC(C)/C(Cl)=C\CCO

| product | barrier (kJ/mol) | reaction energy (kJ/mol) |
|---|---|---|
| C=C[C@@H](Cl)[C@H](C)C#CC.C=O | 213 ± 3 | 87 ± 3 |
| C/C=C1\[C@@H](C)[C@@]1(Cl)/C=C/CO | 222 ± 3 | 31 ± 3 |
| CC#C[C@@]1(C)[C@@H](Cl)[C@@H]1CCO | 309 ± 3 | 32 ± 3 |
| C=O.CC#CC(C)/C(Cl)=C\C | 390 ± 3 | 85 ± 3 |

---

C=C1CPC(O)C1

| product | barrier (kJ/mol) | reaction energy (kJ/mol) |
|---|---|---|
| C=C(C)CPC=O | 195 ± 2 | 31 ± 2 |
| C=C1CC=PC1.O | 217 ± 2 | 33 ± 2 |
| C=C(CP)CC=O | 231 ± 2 | 38 ± 2 |
| C[C@@]12C[C@@H](O)P1C2 | 251 ± 9 | 33 ± 2 |
| C=C1C=CPC1.O | 270 ± 2 | 24 ± 2 |
| C=C(C)CC(O)=P | 309 ± 9 | 43 ± 2 |

---

CC1=C(P)C1C.N/C=C(\P)CO

| product | barrier (kJ/mol) | reaction energy (kJ/mol) |
|---|---|---|
| CC1=C(P)[C@@]1(C)[C@](P)([CH-][NH3+])CO | 346 ± 4 | 162 ± 4 |

---

CCC1=CC(COC)S1

| product | barrier (kJ/mol) | reaction energy (kJ/mol) |
|---|---|---|
| CCC(=S)/C=C/COC | 111 ± 3 | -11 ± 3 |
| CCC(=S)/C=C\COC | 147 ± 3 | 1 ± 3 |
| CC=C=CC(S)COC | 307 ± 9 | 67 ± 3 |